Calculated reactions and barriers (gas phase, no zero-point energy; reactants and products apart)

CC/[CH:1]=C(\N)[OH:2].n1sc(=[O:3])[o:4][cH:5]1>>CC[CH:1](C(N)=[O:2])/[CH:5]=N\SC([OH:3])=[O:4]
broken O2–H6, O4–C5; formed C1–C5, H6–O3
barrier 23.4 ± 0.9 kcal/mol   ΔE = -27.9 ± 0.8 kcal/mol

CC/C=C(/O)[NH2:1].O=[c:2]1snc[o:3]1>>CC/C=C(/O)[NH:1][C:2](=O)S/N=C\[OH:3]
broken N1–H4, C2–O3; formed N1–C2, H4–O3
barrier 28.1 ± 0.8 kcal/mol   ΔE = -11.1 ± 0.8 kcal/mol

CC/C=C(\N)[OH:1].O=c1o[cH:2][n:3]s1>>CC/C=C(\N)[OH:1].O=c1o[c-:2][nH+:3]s1
broken O1–H4, C2–H5; formed O1–H5, H4–N3
barrier 44.9 ± 0.9 kcal/mol   ΔE = 34.0 ± 0.8 kcal/mol

C1=C[C:4](=[O:3])CO1.CO/[N:1]=C(\Cl)[CH3:2]>>CO[N:1](C(Cl)=[CH2:2])[C:4]1([OH:3])C=COC1
broken C2–H5; formed N1–C4, H5–O3
barrier 42.7 ± 0.8 kcal/mol   ΔE = 13.8 ± 0.8 kcal/mol

CO/[N:1]=C(\Cl)[CH3:2].O=C1CO[CH:4]=[CH:3]1>>CO[N:1](C(Cl)=[CH2:2])[CH:4]1OCC(=O)[CH2:3]1
broken C2–H5; formed N1–C4, H5–C3
barrier 42.8 ± 0.8 kcal/mol   ΔE = 1.9 ± 0.8 kcal/mol

CC(=N)[C:1](=[NH:2])[F:3]>>CC(=N)[C:1]#[N:2].[FH:3]
broken C1–F3, N2–H4; formed F3–H4
barrier 52.8 ± 0.4 kcal/mol   ΔE = 6.5 ± 0.4 kcal/mol

C[C:1](=[NH:2])[C:3](F)=[NH:4]>>C[C:1]#[N:2].F[C:3][NH2:4]
broken C1–C3, N2–H5; formed N4–H5
barrier 54.3 ± 0.4 kcal/mol   ΔE = 36.6 ± 0.4 kcal/mol

CC(=[NH:1])[C:2](F)=[NH:3]>>CC1=[N:1][C:2]1(F)[NH2:3]
broken N1–H4; formed N1–C2, N3–H4
barrier 54.5 ± 2.0 kcal/mol   ΔE = 24.9 ± 0.4 kcal/mol

C[C:1](=[NH:2])[C:3](=N)[F:4]>>C[C:1]#[N:2].[FH:4].[NH+]#[C-:3]
broken C1–C3, N2–H5, C3–F4; formed F4–H5
barrier 61.2 ± 0.5 kcal/mol   ΔE = 28.5 ± 0.4 kcal/mol

N=C(F)C([CH3:1])=[NH:2]>>N=C(F)C(=[CH2:1])[NH2:2]
broken C1–H3; formed N2–H3
barrier 70.8 ± 0.4 kcal/mol   ΔE = 4.1 ± 0.4 kcal/mol